Loss of hydrogen, calculated barrier (gas phase, electronic energies; closed-shell steps only; machine-learned potential, ±0.02 eV)

(barrier; eV)
CCP(C)C/C=C\N>>CCP(C)/C=C\C=N.[H][H]  3.04
CB(C)CN(C)CO>>CB(C)CN(C)C=O.[H][H]  3.15
[BH3-][NH2+]CCN=C=S>>BNCCN=C=S.[H][H]  1.75
C[C@H](O)[Si@H](C)O>>C[C@@H]1O[Si@@]1(C)O.[H][H]  2.55
CC1=C(N)C1>>C=C1CC1=N.[H][H]  3.25
[BH3-]O/C(C)=[S+]\C>>BOC(=C)SC.[H][H]  1.39
CNC1=C(F)NC1>>CNC1=C(F)N=C1.[H][H]  3.47
CCC(CO)=C(N)N>>CC/C(=C/O)C(=N)N.[H][H]  2.54
CSC(O)CC=O>>CSC(=O)CC=O.[H][H]  3.80
CC1=CCC1Cl>>C=C1C=CC1Cl.[H][H]  3.75
CC1=C(N)C1>>C=C1C=C1N.[H][H]  3.19
CCC(CO)=C(N)N>>C/C=C(/CO)C(=N)N.[H][H]  2.81